Lowest calculated barriers found (electronic energies, gas phase; products apart; closed-shell steps only; machine-learned potential, ±2 kJ/mol)

Reactions of C#CC1=C(O)OC=C=C1

| product | barrier (kJ/mol) | reaction energy (kJ/mol) |
|---|---|---|
| C#C/C=C(/C#C)C(=O)O | 7 | -137 |
| C=C=C1C=C=COC1=O | 134 | -44 |
| C#CC(=C=O)C=C=CO | 215 | -45 |


Reactions of CO/N=C1/CC[SiH2]1

| product | barrier (kJ/mol) | reaction energy (kJ/mol) |
|---|---|---|
| CO[SiH2]CCC#N | 125 | -324 |


Reactions of CCC[SiH2]N=C=O

| product | barrier (kJ/mol) | reaction energy (kJ/mol) |
|---|---|---|
| CCC[SiH2]OC#N | 265 | 90 |
| CCC/[SiH]=N/C=O | 288 | 177 |
| CCC[SiH-]NC#[O+] | 357 | 282 |
| CCC=[SiH2].N=C=O | 370 | 308 |
| CC1C[SiH2]NC1=O | 415 | -7 |
| CC[SiH2]CN=C=O | 455 | 141 |
| C=C.C[SiH2]N=C=O | 463 | 97 |